Computed reactions and their energies (electronic energies, gas phase; reactants and products apart; closed-shell steps only; from a machine-learned potential, ±0.6 kcal/mol)

**CC#CC1=NOCOC1**

| product | reaction energy (kcal/mol) |
|---|---|
| C=C(C#CC)N=O.C=O | +36 |
| CC#CC(=N)COC=O | -43 |
| C=C=C=C1COCON1 | +20 |
| CC#CC1=COC[OH+][N-]1 | +57 |
| C=C(C#CC)NOC=O | -4 |
| CC#CC1=NC(O)OC1 | -41 |

---

**N/C(=N\C(=O)C1=C(Cl)[SiH2]1)NF**

| product | reaction energy (kcal/mol) |
|---|---|
| N=C(/N=C(\O)C1=C(Cl)[SiH2]1)NF | -1 |
| N/C(=N\F)NC(=O)C1=C(Cl)[SiH2]1 | -17 |

---

**CC(=O)CCOC[O+](C)[B-](F)(F)F**

| product | reaction energy (kcal/mol) |
|---|---|
| C=CC(C)=O.C[O+](CO)[B-](F)(F)F | +13 |
| C=C(O)CCOC[O+](C)[B-](F)(F)F | +12 |
| C[C@H]1CCO[C@@H]([O+](C)[B-](F)(F)F)O1 | -1 |
| C.C[O+](COCC=C=O)[B-](F)(F)F | +25 |

---

**C=CC(C)C/N=C(\C)N**

| product | reaction energy (kcal/mol) |
|---|---|
| C=NC(C)(N)C/C=C\C | +9 |
| C=C(N)N1CCC(C)C1 | -4 |
| C=CC=C.C=NC(C)N | +33 |
| CC(=N)N1CCC(C)C1 | -15 |
| C=C=CC.C=NC(C)N | +46 |
| C.C=CC(C)CN=C=N | +19 |

---

**CC/C=C/Cl.CNP1NN1**

| product | reaction energy (kcal/mol) |
|---|---|
| CCC(CCl)N(C)P1NN1 | -18 |
| CCCC(Cl)N(C)P1NN1 | -25 |

---

**COC1CCP1**

| product | reaction energy (kcal/mol) |
|---|---|
| C1=PCC1.CO | +16 |
| C=C.COC=P | +25 |
| C=COC.C=P | +27 |
| C1=CPC1.CO | +18 |
| CC/P=C/OC | +2 |

---

**CCC1=N[C@H](C)C[C@@H]2[C@H]1N2[SiH3]**

| product | reaction energy (kcal/mol) |
|---|---|
| CCC1=CC(N[SiH3])CC(C)=N1 | -15 |
| CCC1=NC(C)CC(N[SiH3])=C1 | -22 |
| CCC1=NC(C)CC/C1=N\[SiH3] | -14 |
| CCC1=N[C@H](C)C=C[C@H]1N[SiH3] | -10 |

---

**CCC(C)P(Cl)N(C)N**

| product | reaction energy (kcal/mol) |
|---|---|
| CC/C(C)=P\N(C)N.Cl | +43 |
| CCC(C)[PH]1(Cl)NN1C | +28 |

---

**C=NNCN.CSC1=CCN1**

| product | reaction energy (kcal/mol) |
|---|---|
| CSC1=NCC1CNNCN | -26 |
| C=NNCN.CSC1=NCC1 | -13 |

---

**C/C(F)=C\C(=O)C(N)F**

| product | reaction energy (kcal/mol) |
|---|---|
| C=C(F)/C=C(\O)C(N)F | +9 |
| C/C(F)=C\C(=O)C=N.F | +15 |
| C[C@]1(F)C=C([C@@H](N)F)O1 | +23 |
| N[C@H](F)C1=C[C@H](F)CO1 | +5 |
| C/C(F)=C\C(O)=C(/N)F | +11 |
| CC#CC(=O)C(N)F.F | +30 |
| C=C=CC(=O)C(N)F.F | +28 |

---

**O/N=C1/CC1S.O=C(F)N1NN1**

| product | reaction energy (kcal/mol) |
|---|---|
| F.O=C(O/N=C1/CC1S)N1NN1 | -6 |
| O[C@](F)(O/N=C1/C[C@H]1S)N1NN1 | -8 |

---

**N/C(Br)=C(/Br)CO**

| product | reaction energy (kcal/mol) |
|---|---|
| C=C(Br)C(=N)Br.O | +6 |